Ring closure (ring of 6): 6 computed examples (gas phase, electronic energies)

(reaction energy, barrier; kcal/mol)
C=C(C)/C(C=O)=N\C#CCC | CCC1=C=NC(C=O)=C(C)C1 | 1.4 ± 0.8 | 34.4 ± 0.8
CCC(=C=S)OCC=N | CCC1=C([S-])[NH+]=CCO1 | -9.7 ± 0.6 | 8.8 ± 0.7
C#CN([O-])S[NH+]=O | [O-][N+]1=C=CONS1 | -17.5 ± 2.1 | 8.9 ± 2.1
C=C/C(C)=C(O)\C=C\C | CC1=CCC(C)C=C1O | -17.5 ± 0.4 | 32.0 ± 0.4
C#CC(/C=C\C)=C\C(C)=O | C/C=C\C1=C=COC(C)=C1 | 14.8 ± 0.4 | 25.8 ± 0.4
C=C/C(C)=C(/O)C(=O)Br | CC1=CCOC(Br)=C1O | 13.1 ± 0.6 | 34.6 ± 0.6